Loss of hydrogen cyanide: 6 computed examples (gas phase, electronic energies; products apart; closed-shell steps only)

barrier, reaction energy in kcal/mol
CCC(C)C#CCC=N>>C#N.CC#CC(C)CC  98 ± 1  +7 ± 1
C=NC(O)=C=C=N>>C#N.N=CC#CO  49 ± 1  +15 ± 1
N#CC(O)Cc1ccco1>>C#N.O/C=C\c1ccco1  85 ± 2  +19 ± 1
N=C[C@H]1N[C@H]1CO>>C#N.OCC1CN1  106 ± 1  +10 ± 1
CC(C=N)=C(F)F>>C#N.CC=C(F)F  104 ± 1  +13 ± 1
C=NC(C)(C=S)C(=C)[SiH3]>>C#N.C=C([SiH3])/C(C)=C/S  33 ± 1  -3 ± 1